Lowest calculated barriers found (gas phase, electronic energies; reactants and products apart; closed-shell steps only; ±0.6 kcal/mol)

reaction, barrier, reaction energy (kcal/mol)
C/C=C/N(S)C(C)OC>>CC/C=[N+](\[S-])C(C)OC  27.5  -4.7
C/C=C/N(S)C(C)OC>>C/C=C/N(C)S.CC=O  76.0  9.7
C/C=C/N(S)C(C)OC>>CC(C)/C=N/S.CC=O  78.7  -1.9
C#CC1COC1.CNC(O)N=O>>C=C(OC(N=O)NC)C1COC1  53.4  -30.1
C#CC1COC1.CNC(O)N=O>>CNC(N=O)O/C=C/C1COC1  60.1  -27.0
C=CP(C#CBr)CN>>C=CP=C=CBr.C=N  37.8  16.0
C=CP(C#CBr)CN>>C/C=P/C#CBr.C=N  41.9  21.6
C=CP(C#CBr)CN>>BrC#CP1CCNC1  56.8  -15.2
C=CP(C#CBr)CN>>C#C.NCP=C=CBr  62.1  35.9
COC(N)(O)C(=O)ON>>CO.NOC(=O)C(N)=O  36.0  0.6
COC(N)(O)C(=O)ON>>COC(=N)C(=O)ON.O  58.1  8.1
CC1=C(C(C)F)CC=C1>>CC1=CCC=C1C(C)F  31.1  -0.1
CC1=C(C(C)F)CC=C1>>CC1=CC=C[C@@H]1[C@@H](C)F  32.1  1.1
CC1=C(C(C)F)CC=C1>>C=C1C=CC/C1=C\C.F  51.4  14.2
CC1=C(C(C)F)CC=C1>>C=CC1=C(C)C=CC1.F  53.7  11.3
CC([O-])(OO)OCS>>CC(O)(OO)OC[S-]  4.3  -4.8
CCC(C)(OC)/C(CS)=N\C>>CCC(C)(OC)/C(=C/S)NC  59.3  -2.0
C/C(O)=C/ON.N=C1CP1>>CC(=O)[C@@H](ON)[C@@]1(N)CP1  15.8  -40.3
C/C(O)=C/ON.N=C1CP1>>CC(=O)[C@@H](ON)[C@]1(N)CP1  18.5  -39.0
C/C(O)=C/ON.N=C1CP1>>C[C@@H](O)[C@@H](NC1=CP1)ON  46.8  -14.6